Easiest reactions found, calculated (gas phase, no zero-point energy; reactants and products apart; closed-shell steps only; from a machine-learned potential)

CC(O)OC#COC1=COC1

| product | reaction energy (eV) | barrier (eV) |
|---|---|---|
| CC=O.O=C=COC1=COC1 | -0.80 ± 0.02 | 0.96 ± 0.02 |
| C=C(C=O)OC#COC(C)O | -1.42 ± 0.02 | 1.24 ± 0.02 |
| C=CO.O=C=COC1=COC1 | -0.40 ± 0.02 | 1.40 ± 0.02 |
| CC=O.OC#COC1=COC1 | 0.62 ± 0.02 | 1.83 ± 0.02 |

CC(C)=C=NSC1CC1

| product | reaction energy (eV) | barrier (eV) |
|---|---|---|
| CC(C)=C1CC2CS2=N1 | -0.07 ± 0.03 | 2.04 ± 0.03 |
| C=C(C)SN=C=C(C)C | -0.36 ± 0.03 | 3.15 ± 0.09 |

CS[C@]1(C)C[C@H](C)[C@H]1C

| product | reaction energy (eV) | barrier (eV) |
|---|---|---|
| C=C[C@@H](C)C[C@@H](C)SC | 0.06 ± 0.03 | 2.69 ± 0.09 |
| C=C(SC)C(C)C(C)C | -0.08 ± 0.03 | 4.37 ± 0.03 |

S/C=C\C#CCCl

| product | reaction energy (eV) | barrier (eV) |
|---|---|---|
| S=CC=C=CCCl | -0.06 ± 0.02 | 1.31 ± 0.02 |

CC(C)=CN(C)C[Si-]=[SH+]

| product | reaction energy (eV) | barrier (eV) |
|---|---|---|
| CC(C)=C[NH+](C)C[Si-]=S | -0.12 ± 0.03 | 0.12 ± 0.03 |
| CC(C)=CN1C[Si]1(C)S | -1.30 ± 0.03 | 2.14 ± 0.03 |

C1OCPO1.C=C=NC(O)S

| product | reaction energy (eV) | barrier (eV) |
|---|---|---|
| C=CN(C(O)S)P1COCO1 | -1.84 ± 0.03 | 1.42 ± 0.03 |

C=C(C(C)CN)C(C)(C)CN

| product | reaction energy (eV) | barrier (eV) |
|---|---|---|
| C=C(C(C)C)C(C)CN.C=N | 0.94 ± 0.03 | 4.36 ± 0.03 |

N#CN1CC1(O)F

| product | reaction energy (eV) | barrier (eV) |
|---|---|---|
| N=C=NCC(=O)F | -1.33 ± 0.02 | 0.74 ± 0.02 |
| N#CNCC(=O)F | -1.42 ± 0.02 | 1.28 ± 0.02 |
| OC1(F)CN=C=N1 | 1.40 ± 0.02 | 1.89 ± 0.02 |
| F.N#CN1CC1=O | 0.64 ± 0.02 | 2.23 ± 0.02 |
| [CH2-]/[N+](C#N)=C(\O)F | 1.81 ± 0.02 | 2.39 ± 0.09 |